COCC(C)=O with 12 partners: lowest computed barriers found (gas phase, electronic energies; reactants and products apart; closed-shell steps only)

| partner | products | barrier (eV) | reaction energy (eV) |
|---|---|---|---|
| methylenetrimethylphosphorane | COCC1(C)CP(C)(C)(C)O1 | -0.09 ± 0.03 | -1.29 ± 0.03 |
| acetic acid | COCC(C)(O)OC(C)=O | 0.39 ± 0.02 | -0.40 ± 0.02 |
| phenol | COC[C@@](C)(O)[C@@H]1C=CC=CC1=O | 1.03 ± 0.02 | +0.16 ± 0.02 |
| hydroxylamine | COCC(C)(O)NO | 1.17 ± 0.02 | -0.66 ± 0.02 |
| furan | COC[C@@]1(C)O[C@H]2C=C[C@@H]1O2 | 1.23 ± 0.02 | +0.19 ± 0.02 |
| imidazole | COC[C@@]1(C)O[C@@H]2C=N[C@H]1N2 | 1.27 ± 0.03 | +0.59 ± 0.03 |
| 1,3-butadiene | COCC1(C)CC=CCO1 | 1.37 ± 0.02 | -0.95 ± 0.02 |
| 1-methoxybutadiene | COC[C@@]1(C)OCC=C[C@H]1OC | 1.52 ± 0.02 | -0.68 ± 0.02 |
| isoprene | C=CC(=C)CC(C)(O)COC | 1.65 ± 0.02 | -0.50 ± 0.02 |
| hydrogen cyanide | CO/C=C(/C)OC=N | 1.76 ± 0.02 | +0.09 ± 0.02 |
| pyridine | COC[C@@]1(C)O[C@H]2C=C[C@@H]1C=N2 | 1.81 ± 0.04 | +0.69 ± 0.04 |
| hydrazine | CC(=O)NN.COC | 2.65 ± 0.02 | -0.66 ± 0.02 |